Addition, calculated reaction energy and barrier (electronic energies, gas phase; relative to separate molecules; closed-shell steps only; machine-learned potential, ±0.8 kcal/mol)

reaction energy, barrier in kcal/mol
- C=C([SiH3])C#N.N=NC(=S)C=O → C=C(C#N)[SiH2][N+](=N)/C(S)=C\[O-]: -35, 24
- C=C(Cl)/C=C\C.CC(=C=S)CF → C=C(CF)C(=S)C(C)(Cl)/C=C\C: -23, 38
- CN(O)C(=N)F.O=C1OCO1 → CN(OC1(O)OCO1)C(=N)F: 1, 41
- C/C=N/C=O.C=CCC(C)Br → C=C(C[C@@H](C)Br)[C@@H](O)/N=C/C: -12, 75
- C=C=C/C=C/C.CC1(O)CN1F → C=C/C=C\[C@@H](C)[C@H]1N(F)[C@]1(C)O: -34, 46
- B/C(C)=N/NC.CC(N)CPO → [BH2-]=C(C)[NH+](NC)P(O)CC(C)N: -5, 23